[R]CC(=N)CCl: computed barriers against R (gas phase, no zero-point energy; products apart; closed-shell steps only; lowest routes found; from a machine-learned potential)

R = phenoxy: N=C(CCl)COc1ccccc1 → COc1ccccc1.N#CCCl

| R | barrier (eV) | reaction energy (eV) |
|---|---|---|
| fluoro | 3.89 ± 0.02 | +0.54 ± 0.02 |
| phenoxy | 4.24 ± 0.04 | +0.56 ± 0.04 |
| 4-methylphenyl | 4.27 ± 0.04 | +0.55 ± 0.04 |
| 4-aminophenyl | 4.29 ± 0.04 | +0.58 ± 0.04 |
| H | 4.46 ± 0.02 | +0.44 ± 0.02 |
| acetoxy | 4.55 ± 0.03 | +0.53 ± 0.03 |
| methoxymethyl | 4.64 ± 0.02 | +0.57 ± 0.02 |